Computed reactions and their energies (gas phase, no zero-point energy; products apart; from a machine-learned potential, ±3 kJ/mol)

C=[C:1]=C(C(C)C)[CH2:2][Br:3] → C=[C:1](C(C(C)C)=[CH2:2])[Br:3] ([1,3] shift of a group): broken C2–Br3; formed C1–Br3; reaction energy -45 kJ/mol

C[CH:3]([C:2](=C=[CH2:1])CBr)[CH3:4] → BrC[C:2]#C[CH3:1].C[CH:3]=[CH2:4] (loss of propene): broken C2–C3, C4–H5; formed C1–H5; reaction energy 108 kJ/mol

C=[C:1]=C(CBr)[CH:2](C)[CH3:3] → C=[C:1](/C(CBr)=[CH:2]/C)[CH3:3] ([1,3] shift of a group): broken C2–C3; formed C1–C3; reaction energy -60 kJ/mol

CC(C(CBr)=[C:2]=[CH2:1])[CH3:3] → CC1C(CBr)=[CH:2][CH2:1][CH2:3]1 (rearrangement): broken C3–H4; formed C1–C3, C2–H4; reaction energy -122 kJ/mol


O=C=C1CC[CH:1]([F:2])[NH:3]C1 → O=C=C1CC[CH:1]=[N:3]C1.[FH:2] (loss of hydrogen fluoride): broken C1–F2, N3–H4; formed F2–H4; reaction energy 62 kJ/mol

O=C=C1CN[CH:2]([F:3])[CH2:1]C1 → O=C=C1CN[CH:2]=[CH:1]C1.[FH:3] (loss of hydrogen fluoride): broken C1–H4, C2–F3; formed F3–H4; reaction energy 72 kJ/mol

O=[C:1]=C1CC[CH:2](F)[NH:3][CH2:4]1 → O=[CH:1]C(CC[C:2](F)=[NH:3])=[CH2:4] (rearrangement): broken C2–H5, N3–C4; formed C1–H5; reaction energy 5 kJ/mol

O=C=C1CN[CH:3]([F:4])[CH2:2][CH2:1]1 → O=C=C1CN[CH:3]([CH2:2][F:4])[CH2:1]1 (rearrangement): broken C1–C2, C3–F4; formed C1–C3, C2–F4; reaction energy 57 kJ/mol

O=C=C1C[CH2:1][CH:2](F)[NH:3]C1 → O=C=C(C[CH3:1])C/[N:3]=[CH:2]\F (rearrangement): broken C1–C2, N3–H4; formed C1–H4; reaction energy 67 kJ/mol


CC[O:1][O:2]C1=[C:3](C)CC1Cl → CC[O:1][C@:3]1(C)C[C@@H](Cl)C1=[O:2] ([1,3] shift of a group): broken O1–O2; formed O1–C3; reaction energy -279 kJ/mol

C[CH2:1][O:2][O:3]C1=[C:4](C)CC1Cl → C[C@H:4]1C[C@@H](Cl)C1=[O:3].C[CH:1]=[O:2] (loss of acetaldehyde): broken C1–H5, O2–O3; formed C4–H5; reaction energy -259 kJ/mol

C[CH2:1][O:2][O:3]C1=[C:4](C)CC1Cl → C[C@@H:4]1C[C@@H](Cl)C1=[O:3].C[CH:1]=[O:2] (loss of acetaldehyde): broken C1–H5, O2–O3; formed C4–H5; reaction energy -254 kJ/mol

CC[O:1][O:2]C1=[C:3](C)CC1Cl → CC[O:1][C@@:3]1(C)C[C@@H](Cl)C1=[O:2] ([1,3] shift of a group): broken O1–O2; formed O1–C3; reaction energy -280 kJ/mol

CCOOC1=C(C)[CH2:1][CH:2]1Cl → CCOO/C(C(C)=[CH2:1])=[CH:2]\Cl (ring opening): broken C1–C2; reaction energy -9 kJ/mol